Calculated reactions (gas phase, electronic energies; relative to separate molecules; from a machine-learned potential, ±1 kcal/mol)

C[c:1]1c(Cl)c(Br)s[n:2]1.NOC(N)(F)[OH:3]>>C[C@@:1]1([O:3][C@@](N)(F)ON)C(Cl)=C(Br)S[NH:2]1
broken O3–H4; formed C1–O3, N2–H4
barrier 37 kcal/mol; ΔE = 20 kcal/mol